Calculated reactions, lowest barriers found (gas phase, electronic energies; reactants and products apart; closed-shell steps only; ±3 kJ/mol)

Start: C=C(CC)N(O)C(C)(C)N

| product | barrier (kJ/mol) | reaction energy (kJ/mol) |
|---|---|---|
| CC(C)=N.CC/C(C)=N\O | 158 | -12 |
| CC(C)=N.CCC1=NC1.O | 212 | 35 |
| C.C=C(CC)N(O)C(C)=N | 368 | 29 |

Start: C=C=C=C(N)O.S=CC1CC=N1

| product | barrier (kJ/mol) | reaction energy (kJ/mol) |
|---|---|---|
| C=C=C(C(N)=O)[C@H](S)[C@@H]1CC=N1 | 14 | -243 |
| C=C=C(C(N)=O)N1CCC1C=S | 137 | -215 |

Start: CSCC(O)(O)SC

| product | barrier (kJ/mol) | reaction energy (kJ/mol) |
|---|---|---|
| CS.CSCC(=O)O | 155 | -9 |
| CSCC(=O)SC.O | 173 | -6 |
| CS/C=C(/O)SC.O | 283 | 76 |
| CSC.CSC(=O)O | 342 | -20 |

Start: CCC(O)(O)Cc1ccc(F)cc1

| product | barrier (kJ/mol) | reaction energy (kJ/mol) |
|---|---|---|
| CCC(=O)O.Cc1ccc(F)cc1 | 320 | -1 |
| CC[C@]1(O)C[C@@]2(C=CC(F)=CC2)O1 | 338 | 170 |
| C[C@H]1[C@H]2C=C(F)CC=C2CC1(O)O | 428 | 79 |

Start: CC(C)(CO[SiH3])OCN

| product | barrier (kJ/mol) | reaction energy (kJ/mol) |
|---|---|---|
| C=N.CC(C)(O)CO[SiH3] | 199 | 70 |
| CC1(C)CO[SiH2]O1.CN | 217 | -119 |
| C=C(C)CO[SiH3].NCO | 289 | 84 |
| CC(C)=CO[SiH3].NCO | 302 | 66 |
| COC(C)(C)CO[SiH2]N | 304 | -116 |
| C=O.CC(C)(N)CO[SiH3] | 324 | 66 |

Start: NC1=C(Cl)CO1.O=CC1=CNC1

| product | barrier (kJ/mol) | reaction energy (kJ/mol) |
|---|---|---|
| N=C1OCC1Cl.O/C=C1/C=NC1 | 90 | -44 |
| N[C@]1([C@H]2NC=C2C=O)OC[C@@H]1Cl | 165 | -156 |